Computed barriers and reaction energies (gas phase, electronic energies; products apart)

C=C[C:1]1([CH2:2]N)CC[S:3]1 → C=C/[C:1](CC[SH:3])=[CH:2]\N (rearrangement): broken C1-S3, C2-H4; formed S3-H4; Ea = 41.1 ± 2.1 kcal/mol   ΔE = -4.9 ± 0.6 kcal/mol

NC[C:2]1(C=[CH2:1])C[CH2:3][S:4]1 → NC/[C:2](=C/[CH3:1])C[CH:3]=[S:4] (rearrangement): broken C2-S4, C3-H5; formed C1-H5; Ea = 47.8 ± 0.7 kcal/mol   ΔE = 2.0 ± 0.6 kcal/mol

C(=[CH2:1])[C:2]1([CH2:3][NH2:4])CCS1 → C(/[CH3:1])=[C:2]1/CCS1.[CH2:3]=[NH:4] (fragmentation): broken C2-C3, N4-H5; formed C1-H5; Ea = 55.5 ± 0.6 kcal/mol   ΔE = 21.4 ± 0.6 kcal/mol

C=C[C:1]1(CN)[CH2:2][CH2:3][S:4]1 → C=C[C:1](CN)=[S:4].[CH2:2]=[CH2:3] (retro-[2+2] cycloaddition): broken C1-C2, C3-S4; Ea = 61.9 ± 2.1 kcal/mol   ΔE = 23.6 ± 0.6 kcal/mol

C1CC(C[NH2:3])([CH:2]=[CH2:1])S1 → C1C[C@]2(C[NH:3][C@H:2]2[CH3:1])S1 (rearrangement): broken N3-H4; formed C1-H4, C2-N3; Ea = 75.1 ± 0.6 kcal/mol   ΔE = 6.5 ± 0.6 kcal/mol

* * *

C[C@H]1[C@H:1](C)C=CC=[CH:2]1 → CC1[C:1](C)=CC=C[CH2:2]1 ([1,5] hydrogen shift): broken C1-H3; formed C2-H3; Ea = 42.3 ± 0.3 kcal/mol   ΔE = -2.2 ± 0.3 kcal/mol

C[C@H]1[C@H:1](C)[CH:2]=CC=[CH:3]1 → C[C@H]1[C@@:1]2(C)[CH2:2]C=C[C@@H:3]12 (rearrangement): broken C1-H4; formed C1-C3, C2-H4; Ea = 61.4 ± 0.3 kcal/mol   ΔE = 11.1 ± 0.3 kcal/mol

C[C@@H:1]1C=CC=C[C@H:2]1C → C/[CH:1]=C/C=C\C=[CH:2]\C (ring opening): broken C1-C2; Ea = 67.0 ± 2.0 kcal/mol   ΔE = 14.3 ± 0.3 kcal/mol

C[C@@H]1[CH:1]=[CH:2][CH:3]=C[C@H:4]1C → C[C@@H]1[C@@H:1]2[CH2:2][C@@H:3]2C=[C:4]1C (rearrangement): broken C4-H5; formed C1-C3, C2-H5; Ea = 77.7 ± 0.4 kcal/mol   ΔE = 9.9 ± 0.3 kcal/mol

* * *

C=[C:1]1C(O)=C(CCC)[O:2]1 → C=[C:1]=C(O)C(CCC)=[O:2] (ring opening): broken C1-O2; Ea = 28.5 ± 0.4 kcal/mol   ΔE = -20.4 ± 0.4 kcal/mol

C=C1C(O)=[C:2]([CH2:3]CC)[O:1]1 → C=C(C(O)=[C:2]=[CH:3]CC)[OH:1] (rearrangement): broken O1-C2, C3-H4; formed O1-H4; Ea = 61.2 ± 0.4 kcal/mol   ΔE = -6.9 ± 0.5 kcal/mol

C=C1O[C:1](CCC)=C1[OH:2] → C=C1O[CH:1](CCC)C1=[O:2] (rearrangement): broken O2-H3; formed C1-H3; Ea = 62.3 ± 0.4 kcal/mol   ΔE = -21.2 ± 0.4 kcal/mol